Computed reactions and their energies (gas phase, electronic energies; relative to separate molecules; products apart, ions in contact; closed-shell steps only; from a machine-learned potential)

reactant: C=CC=C.COCC(C)(C)C
product: C=CC(C)CC(C)(C)COC
reaction energy: -0.82 ± 0.02 eV

---

reactant: C1[SiH2]S1.C=C1CP1C
product: CP1C[C@H]1C[Si@H]1CS1
reaction energy: -1.85 ± 0.02 eV

reactant: C1[SiH2]S1.C=C1CP1C
product: C=C1CP12(C)CS[SiH2]2
reaction energy: 0.45 ± 0.03 eV

reactant: C1[SiH2]S1.C=C1CP1C
product: C=C1CP(C)C[SiH2]S1
reaction energy: -2.69 ± 0.02 eV

---

reactant: CN=[N+]=[N-].COCCC(=O)O
product: COCCC1(O)ON=NN1C
reaction energy: 0.66 ± 0.04 eV

reactant: CN=[N+]=[N-].COCCC(=O)O
product: COCCC1(O)N=NN(C)O1
reaction energy: 1.15 ± 0.03 eV

---

reactant: CC(=S)OCl.O/C=C/C(O)Cl
product: C=C(OCl)S[C@H](O)C[C@H](O)Cl
reaction energy: -0.45 ± 0.03 eV

reactant: CC(=S)OCl.O/C=C/C(O)Cl
product: C[C@H](OCl)S[C@H](C=O)[C@@H](O)Cl
reaction energy: -0.70 ± 0.03 eV

reactant: CC(=S)OCl.O/C=C/C(O)Cl
product: C[C@](S)(OCl)[C@H](O)/C=C(\O)Cl
reaction energy: -0.68 ± 0.03 eV

reactant: CC(=S)OCl.O/C=C/C(O)Cl
product: C=C(OCl)S[C@H](CO)[C@@H](O)Cl
reaction energy: -0.35 ± 0.03 eV

reactant: CC(=S)OCl.O/C=C/C(O)Cl
product: C[C@](S)(OCl)[C@@H](O)/C=C(/O)Cl
reaction energy: -0.52 ± 0.03 eV

reactant: CC(=S)OCl.O/C=C/C(O)Cl
product: CC(=S)O/C=C/C(O)Cl.OCl
reaction energy: 0.02 ± 0.03 eV

reactant: CC(=S)OCl.O/C=C/C(O)Cl
product: CC(=S)OC(Cl)/C=C/O.OCl
reaction energy: -0.01 ± 0.03 eV

---

reactant: C/C(CO)=N/[Si]1(CN)CNO1
product: C=[NH+][Si]([O-])(CN)/N=C(/C)CO
reaction energy: -1.60 ± 0.03 eV

reactant: C/C(CO)=N/[Si]1(CN)CNO1
product: C=[NH+][Si]([O-])(CN)/N=C(\C)CO
reaction energy: -1.70 ± 0.03 eV

---

reactant: COCCCl.NN
product: COCC[NH2+]N.[Cl-]
reaction energy: -0.68 ± 0.02 eV

reactant: COCCCl.NN
product: CO.NNCCCl
reaction energy: -0.17 ± 0.02 eV

---

reactant: N/N=C(\N)C1(O)CC1
product: CCC(=O)/C(N)=N/N
reaction energy: -1.08 ± 0.02 eV

reactant: N/N=C(\N)C1(O)CC1
product: N/N=C(\N)C1=CC1.O
reaction energy: 1.68 ± 0.02 eV

---

reactant: Br.COCc1ccc(Cl)cc1
product: COC[C@@]1(Br)C=C[C@@H](Cl)C=C1
reaction energy: 0.57 ± 0.04 eV

reactant: Br.COCc1ccc(Cl)cc1
product: COC[C@@H]1C=C[C@@](Cl)(Br)C=C1
reaction energy: 0.70 ± 0.04 eV

reactant: Br.COCc1ccc(Cl)cc1
product: COC[C@H]1C=CC(Cl)=C[C@@H]1Br
reaction energy: 0.51 ± 0.04 eV

reactant: Br.COCc1ccc(Cl)cc1
product: COCC1=CC=C(Cl)C(Br)C1
reaction energy: 0.42 ± 0.04 eV

reactant: Br.COCc1ccc(Cl)cc1
product: COCC1(Br)C=CC(Cl)=CC1
reaction energy: 0.48 ± 0.04 eV

reactant: Br.COCc1ccc(Cl)cc1
product: COCC1=CCC(Cl)(Br)C=C1
reaction energy: 0.64 ± 0.04 eV

reactant: Br.COCc1ccc(Cl)cc1
product: COCC1=C[C@H](Br)[C@@H](Cl)C=C1
reaction energy: 0.51 ± 0.04 eV

---

reactant: C=CC(=C)OC.COCS(C)=O
product: C=C(CCO[S+](C)[CH-]OC)OC
reaction energy: 0.65 ± 0.04 eV

reactant: C=CC(=C)OC.COCS(C)=O
product: C=CC1(OC)CO1.COCSC
reaction energy: -0.05 ± 0.04 eV

---

reactant: B.COCc1ccc(C#N)cc1
product: BC1C=C(C#N)CC=C1COC
reaction energy: -0.09 ± 0.04 eV

reactant: B.COCc1ccc(C#N)cc1
product: BC1C=C(COC)CC=C1C#N
reaction energy: -0.11 ± 0.04 eV

reactant: B.COCc1ccc(C#N)cc1
product: B[C@@]1(COC)C=C[C@H](C#N)C=C1
reaction energy: 0.19 ± 0.04 eV

reactant: B.COCc1ccc(C#N)cc1
product: C[O+]1[BH2-][C@@]2(C=C[C@@H](C#N)C=C2)C1
reaction energy: -0.06 ± 0.04 eV

reactant: B.COCc1ccc(C#N)cc1
product: COCC1=CC=C(C#[NH+])[C@H]2[BH2-][C@@H]12
reaction energy: 0.95 ± 0.04 eV

---

reactant: CCC1(Cl)C[SiH2]1
product: C=C(CC)[SiH2]Cl
reaction energy: -2.04 ± 0.02 eV

reactant: CCC1(Cl)C[SiH2]1
product: CCC1=C[SiH2]1.Cl
reaction energy: 0.83 ± 0.02 eV

reactant: CCC1(Cl)C[SiH2]1
product: C/C=C1\C[SiH2]1.Cl
reaction energy: 0.98 ± 0.02 eV

---

reactant: CS(=O)(=O)COCC(N)=O
product: CS(=O)(=O)COCC(=N)O
reaction energy: 0.56 ± 0.03 eV

reactant: CS(=O)(=O)COCC(N)=O
product: CS(=O)(O)=COCC(N)=O
reaction energy: 2.28 ± 0.03 eV

reactant: CS(=O)(=O)COCC(N)=O
product: C=S(=O)(O)COCC(N)=O
reaction energy: 1.90 ± 0.03 eV

reactant: CS(=O)(=O)COCC(N)=O
product: CS1(=O)(O)COC1C(N)=O
reaction energy: 2.37 ± 0.03 eV